Loss of acetone, calculated barrier and reaction energy (gas phase, electronic energies; products apart; closed-shell steps only; ±0.6 kcal/mol)

(barrier, reaction energy; kcal/mol)
C=C(C)OC(C)(F)CC>>C=C(F)CC.CC(C)=O  52.3  +10.7
CC(=S)NC(C)(C)O>>CC(=N)S.CC(C)=O  29.7  +21.9
C=C(C)OPC>>C=P.CC(C)=O  47.4  +22.7
CC(=O)C(F)OC(C)C>>C/C(O)=C\F.CC(C)=O  65.2  +20.9
C=C(C)OC(C)(S)CN>>C/C(S)=C/N.CC(C)=O  41.9  -5.4
C=C(C)OC(C)(S)CN>>CC(=S)CN.CC(C)=O  26.4  -1.0